Isomers by computed energy, kcal/mol (electronic energies, gas phase; best shapes found; ±0.5 kcal/mol)

C[SiH](Br)C(N)=C=O < NC(=C=O)C[SiH2]Br < NC(=C=O)[SiH2]CBr < N[C@@]1(C=O)[SiH2][C@H]1Br
0.0, 18.6, 41.4, 58.6

C=C1CC(=O)/C1=C(\C)N < C=C1CC(C)(N)C1=C=O < C=C(N)CC(=C)C#CO
0.0, 18.1, 40.4